Calculated reactions (electronic energies, gas phase; relative to the pair in contact; products in contact; closed-shell steps only; ±0.03 eV)

CC(C)(C)[CH2:1]C(Cl)=[O:2].C[C:3]#[O+:4]>>CC(C)(C)/[CH:1]=C(/Cl)[O:2][C:3](C)=[OH+:4]
broken C1-H5; formed O2-C3, H5-O4
barrier 1.14 eV, reaction energy +0.28 eV

CC(C)(C)C[C:1](=O)[Cl:2].[O+]#[C:4][CH3:3]>>CC(C)(C)C[C:1]#[O+].[Cl:2][CH3:3].[O+]#[C-:4]
broken C1-Cl2, C3-C4; formed Cl2-C3
barrier 2.80 eV, reaction energy +0.24 eV

CC(C)(C)CC(Cl)=[O:1].[CH3:2][C:3]#[O+:4]>>CC(C)(C)C/C(Cl)=[O+:1]/[C:3](=[CH2:2])[OH:4]
broken C2-H5; formed O1-C3, O4-H5
barrier 3.79 eV, reaction energy +0.87 eV


C[C:3]#[O+:4].O=C(O)C[CH2:1]C(Cl)=[O:2]>>C[C:3]([O:2]/C(Cl)=[CH:1]\CC(=O)O)=[OH+:4]
broken C1-H5; formed O2-C3, H5-O4
barrier 1.26 eV, reaction energy +0.09 eV

O=C(O)CCC(Cl)=[O:1].[CH3:2][C:3]#[O+:4]>>O=C(O)CC/C(Cl)=[O+:1]/[C:3](=[CH2:2])[OH:4]
broken C2-H5; formed O1-C3, O4-H5
barrier 3.93 eV, reaction energy +0.79 eV


CC([CH2:1][C:2](=O)[Cl:3])=[O:4].C[C:5]#[O+:6]>>Cc1[cH:1][c:2](=O)[o+:6][c:5](C)[o:4]1.[ClH:3]
broken C1-H7, C2-Cl3; formed C2-O6, Cl3-H7, O4-C5
barrier 2.43 eV, reaction energy -0.09 eV